Lowest calculated barriers found (electronic energies, gas phase; relative to separate molecules; products apart, ions in contact; closed-shell steps only)

reaction, reaction energy, barrier (kcal/mol)
C[C@H]1[C@@H](Cl)OC12CCC2>>CC(C=O)C1=CCC1.Cl,+10 ± 1,52 ± 1
C[C@H]1[C@@H](Cl)OC12CCC2>>C/C=C\Cl.O=C1CCC1,+8 ± 1,68 ± 2
C[C@H]1[C@@H](Cl)OC12CCC2>>CC1=C[OH+]C12CCC2.[Cl-],+71 ± 1,93 ± 1
CC1(C)N=C1O>>CC(C)=N[C]O,+9 ± 1,39 ± 1
CC1(C)N=C1O>>C=C(C)C(=N)O,-29 ± 1,49 ± 2
CC1(C)N=C1O>>CC(C)(O)C#N,-32 ± 1,53 ± 2
CC1(C)N=C1O>>CC(C)N=C=O,-42 ± 1,58 ± 1
CC1(C)N=C1O>>CC1(C)NC1=O,-9 ± 1,60 ± 1
CCCC1=NNCO1>>CCCC1[N-][NH+]=CO1,+31 ± 1,64 ± 1
CCCC1=NNCO1>>CCCC1=[NH+][N-]CO1,+29 ± 1,67 ± 1
CC(C)(Br)C#N.N=C=NP=O>>CC(C)(Br)C(=N)N(C#N)P=O,-8 ± 1,24 ± 1
CC(C)(Br)C#N.N=C=NP=O>>CC(Br)(C#N)CC(=N)/N=P\O,-16 ± 1,53 ± 1
CC1(O)CC(=O)C1=O>>CC(=O)CC(O)=C=O,+3 ± 1,32 ± 1
CC1(O)CC(=O)C1=O>>CC1=CC(=O)C1=O.O,+5 ± 1,58 ± 1
CC1(O)CC(=O)C1=O>>C=C(O)CC(=O)C=O,-3 ± 1,63 ± 2
CC1(O)CC(=O)C1=O>>CC1(O)C=C(O)C1=O,+2 ± 1,79 ± 1
COC=C=C=C(C#CN)ON>>CO/C=C/C1=C(ON)C1=C=N,+6 ± 1,49 ± 1
COC=C=C=C(C#CN)ON>>COC=C=C=C=C=CN.N=O,+23 ± 1,49 ± 1
COC=C=C=C(C#CN)ON>>C#C/C=C(\C#CN)ON.C=O,+2 ± 1,51 ± 1
C=C[C@H]1CCN=N[C@H]1C>>C=C[C@H]1CC[C@@H]1C.N#N,-38 ± 1,47 ± 2
C=C[C@H]1CCN=N[C@H]1C>>C[C@H]1C2CC=NN1[C@H]2C,+9 ± 1,55 ± 1
C=C[C@H]1CCN=N[C@H]1C>>C=CC=C.C=N/N=C/C,+26 ± 1,57 ± 1
C=C[C@H]1CCN=N[C@H]1C>>C=C/C=C/CN/N=C/C,+9 ± 1,70 ± 1
C=C[C@H]1CCN=N[C@H]1C>>C=CC(C)/C(C)=N\N=C,+3 ± 1,110 ± 1
CCSS[C@@]12N[C@@H]1N2>>CCSS[C]NC=N,-40 ± 1,11 ± 1
CC1([SiH3])CN=CCS1>>C=CN=C.CC([SiH3])=S,+40 ± 1,48 ± 1
CC1([SiH3])CN=CCS1>>C=NCCSC(=C)[SiH3],+19 ± 1,60 ± 1
CC1([SiH3])CN=CCS1>>CC1CN=CCS[SiH2]1,-21 ± 1,62 ± 1
CC1([SiH3])CN=CCS1>>C=C([SiH3])C/N=C\CS,+20 ± 1,70 ± 1
CC1([SiH3])CN=CCS1>>C/C([SiH3])=C\N=C/CS,+14 ± 1,70 ± 2
C=C(NN)OC#CC>>C=C=NN.CC=C=O,-8 ± 1,36 ± 1
C=C(NN)OC#CC>>CC#CCC(=O)NN,-48 ± 1,49 ± 1
C=C(NN)OC#CC>>CC#CO/C(C)=N\N,-15 ± 1,56 ± 1
C[C@H]1C[C@H]([C@@H](C)CN)CN1>>C[C@H]1[CH-][C@H]([C@@H](C)CN)C[NH2+]1,+73 ± 1,79 ± 1
C[C@H]1C[C@H]([C@@H](C)CN)CN1>>C=CNC[C@H](C)[C@@H](C)CN,+15 ± 1,99 ± 2
C[C@H]1C[C@H]([C@@H](C)CN)CN1>>C=N.CC[C@@H]1CN[C@@H](C)C1,+22 ± 1,105 ± 1
C[C@H]1C[C@H]([C@@H](C)CN)CN1>>C=N[C@@H](C)CC[C@@H](C)CN,+12 ± 1,107 ± 1
C[C@H]1C[C@H]([C@@H](C)CN)CN1>>CC1C=CCN1.CCCN,+24 ± 1,110 ± 1
CC(=O)O[B-](O)(O)C#N>>CC(=O)O.N#CB([O-])O,+7 ± 1,22 ± 1
CC(=O)O[B-](O)(O)C#N>>C=C([O-])[OH+][B-](O)(O)C#N,+43 ± 1,69 ± 1